Retro-[4+2] cycloaddition, calculated (electronic energies, gas phase; closed-shell steps only; machine-learned potential)

(barrier; kJ/mol)
CC1=NN=C=C(CN)C1>>C=C(C#N)CN.CC#N  18 ± 3
CC1C=C=C(P)NN1>>C#CC(=N)P.CC=N  128 ± 2
O=C1CCSC=N1>>C=C.O=C=NC=S  209 ± 2
F[C@@H]1O[C@@H]2C=C2[C@H]1F>>FC=C1C=C1.O=CF  112 ± 2
CC1CC=C=CN1N>>C#C/C=N/N.C=CC  163 ± 2
C#CN1N=C=NC(N)S1>>C#C/N=N/C#N.NC=S  23 ± 3
CC1=NCC=C=C1>>C#CC=C.CC#N  131 ± 2
C=C1NCN=NC1(C)CC>>C=C=N.C=N/N=C(\C)CC  322 ± 3
CC1=C=NSC(C)(N)N1>>CC(=N)C#N.CC(N)=S  23 ± 9
CC[C@@H]1N=CCC[C@H]1S>>C=C/N=C/CC.C=CS  271 ± 3